Calculated reactions, lowest barriers found (gas phase, no zero-point energy; products apart; from a machine-learned potential)

C=C[C@H](OC)[C@@H](C)Br
  C/C=C/C(C)Br.C=O   reaction energy 7.7 ± 0.6 kcal/mol, activation energy 50.0 ± 0.6 kcal/mol
  Br.C=C/C(=C/C)OC   reaction energy 16.1 ± 0.6 kcal/mol, activation energy 53.1 ± 0.6 kcal/mol
  C/C=C\C(C)Br.C=O   reaction energy 8.9 ± 0.6 kcal/mol, activation energy 53.2 ± 0.6 kcal/mol
  C=C[C@@H](Br)[C@H](C)OC   reaction energy 0.5 ± 0.6 kcal/mol, activation energy 53.2 ± 0.6 kcal/mol
  Br.C=CC(C=C)OC   reaction energy 23.8 ± 0.6 kcal/mol, activation energy 58.6 ± 0.6 kcal/mol
  C/C=C\OC.C=CBr   reaction energy 26.3 ± 0.6 kcal/mol, activation energy 65.1 ± 0.6 kcal/mol
  C=C/C=C(/C)Br.CO   reaction energy 12.5 ± 0.6 kcal/mol, activation energy 73.7 ± 0.6 kcal/mol
  C=C=CC(C)Br.CO   reaction energy 27.4 ± 0.6 kcal/mol, activation energy 78.7 ± 0.6 kcal/mol


FC[C@H]1CCN[C@@H]1F
  F.FCC1C=NCC1   reaction energy 13.2 ± 0.6 kcal/mol, activation energy 39.9 ± 0.6 kcal/mol
  F.FCC1=CNCC1   reaction energy 17.3 ± 0.6 kcal/mol, activation energy 40.2 ± 0.6 kcal/mol
  C=C1CCNC1F.F   reaction energy 13.5 ± 0.6 kcal/mol, activation energy 65.5 ± 0.6 kcal/mol
  FC[C-]1CC[NH2+]C1F   reaction energy 66.3 ± 0.6 kcal/mol, activation energy 77.0 ± 0.6 kcal/mol
  FC[C@H]1[CH-]C[NH2+][C@@H]1F   reaction energy 76.2 ± 0.6 kcal/mol, activation energy 82.3 ± 0.6 kcal/mol
  C[C@]1(F)CCN[C@@H]1F   reaction energy -4.3 ± 0.6 kcal/mol, activation energy 87.7 ± 0.6 kcal/mol
  N=CC(CF)CCF   reaction energy 14.7 ± 0.6 kcal/mol, activation energy 91.8 ± 0.6 kcal/mol
  F/C=N\CCCCF   reaction energy 13.1 ± 0.6 kcal/mol, activation energy 107.2 ± 0.6 kcal/mol
  C=N[C@H](F)[C@H](C)CF   reaction energy 14.7 ± 0.6 kcal/mol, activation energy 108.9 ± 0.6 kcal/mol
  F/C=N/CCCCF   reaction energy 13.7 ± 0.6 kcal/mol, activation energy 113.5 ± 0.6 kcal/mol


N#C[C@]12CS[C@@]1(Br)N2
  C=C(C#N)NC(=S)Br   reaction energy -26.4 ± 0.6 kcal/mol, activation energy 30.2 ± 2.1 kcal/mol
  N#C[C-]1CSC(Br)=[NH+]1   reaction energy -1.5 ± 0.6 kcal/mol, activation energy 30.9 ± 2.1 kcal/mol
  N#CC1(Br)CSC1=N   reaction energy -22.5 ± 0.6 kcal/mol, activation energy 46.6 ± 2.1 kcal/mol
  N#CC1(CS)N=C1Br   reaction energy 4.5 ± 0.6 kcal/mol, activation energy 48.8 ± 0.6 kcal/mol
  N#CC1(C(=N)Br)CS1   reaction energy -20.1 ± 0.6 kcal/mol, activation energy 49.6 ± 2.1 kcal/mol